Isomers, calculated energies in kcal/mol (gas phase, electronic energies; best shapes found; machine-learned potential)

C=C=CCC(=O)C#N  0.0
C=C=C/C=C(\O)C#N  0.1 ± 0.6
Cc1ccc([O-])c#[n+]1  9.4 ± 0.6
CC1=CC1C(=O)C#N  9.8 ± 0.6
C=C1[C@H]2C(=N)C(=O)[C@@H]12  16.9 ± 0.6
CC1=CC/1=C(/O)C#N  22.4 ± 0.6
CC1=CC1N=C=C=O  56.4 ± 0.6

ClC1=CN=CCC1  0.0
ClC1=CCCN=C1  1.1 ± 0.5
ClC1=CNCC=C1  3.8 ± 0.5
Cl[C@H]1[C@@H]2CC=N[C@H]12  11.5 ± 0.5
C=C/C(Cl)=C\N=C  19.2 ± 0.5
ClC1=CN2CC2C1  21.1 ± 0.5

CC[C@]1(Cl)S[C@]1(N)CC  0.0
CCS/C(Cl)=C(/N)CC  0.2 ± 0.6
CCSC(Cl)C1(N)CC1  14.2 ± 0.6

NCCC(=O)C(=O)CCN  0.0
N=CCC(O)C(=O)CCN  1.9 ± 0.7
NC/C=C(\O)C(=O)CCN  2.5 ± 0.7
NCCC(=O)C(C=O)CN  3.8 ± 0.7
NCCC1(O)[NH2+]CC=C1[O-]  22.8 ± 0.7
NCC/C(O)=C(\[O-])CC=[NH2+]  51.6 ± 2.1